Calculated barriers (gas phase, no zero-point energy; relative to separate molecules; closed-shell steps only)

CC([CH2:3][NH:2][CH3:1])=[C:4](C)C → CC(=[CH2:3])[CH:4](C)C.[CH2:1]=[NH:2] (fragmentation): broken C1–H5, N2–C3; formed C4–H5; barrier 210 ± 2 kJ/mol

CC(=C(C)[CH3:3])[CH2:2][NH:1]C → CC(C(C)=[CH2:3])=[CH2:2].C[NH2:1] (loss of methylamine): broken N1–C2, C3–H4; formed N1–H4; barrier 221 ± 2 kJ/mol

CC(C)=C(C)[CH2:3][NH:2][CH3:1] → CC(C)=C(C)[CH3:3].[CH2:1]=[NH:2] (fragmentation): broken C1–H4, N2–C3; formed C3–H4; barrier 307 ± 9 kJ/mol

CO[CH2:1][O:2]/C(CN)=[CH:3]\Br → CO[CH2:1][CH:3](Br)C(CN)=[O:2] ([1,3] shift of a group): broken C1–O2; formed C1–C3; barrier 213 ± 3 kJ/mol

COCO/[C:1](=[CH:2]\Br)[CH2:3]N → COCO[C@H:1]1[C@H:2](Br)[C@H:3]1N (rearrangement): broken C3–H4; formed C1–H4, C2–C3; barrier 283 ± 3 kJ/mol

COCO/[C:1](C[NH2:3])=[CH:2]\Br → COCO[C:1]1([CH2:2]Br)C[NH:3]1 (rearrangement): broken N3–H4; formed C1–N3, C2–H4; barrier 310 ± 3 kJ/mol

NC/C(=C/Br)[O:4][CH2:3][O:2][CH3:1] → NC/C(=C/Br)[O:4][CH3:1].[O:2]=[CH2:3] (loss of formaldehyde): broken C1–O2, C3–O4; formed C1–O4; barrier 331 ± 3 kJ/mol

COC[O:1]/[C:2](=C\Br)[CH2:3]N → COC[OH:1].N[CH:3]=[C:2]=CBr (fragmentation): broken O1–C2, C3–H4; formed O1–H4; barrier 350 ± 3 kJ/mol

N#CC12PN1N[C:2]2.NCC(CS)=[CH2:1] → N#C[C@@]12PN1N[C@H:2]2/[CH:1]=C(/CN)CS (addition): broken C1–H3; formed C1–C2, H3–C2; barrier 145 ± 4 kJ/mol

C=C(CS)C[NH2:1].[C]1NN2PC12[C:3]#[N:2] → C=C(CS)C[NH:1][C:3](C12[C]NN1P2)=[NH:2] (addition): broken N1–H4; formed N1–C3, H4–N2; barrier 198 ± 4 kJ/mol

C[C:2](C)=C(C#N)/C=C\C(N)=[CH2:1] → C[C:2]1(C)C(C#N)=CC=C(N)[CH2:1]1 (ring closure (ring of 6)): formed C1–C2; barrier 114 ± 3 kJ/mol

CO[C:3]1(Cl)N[BH:4]1.C[SiH:1]1S[CH2:2]1 → CO[C@:3]1(Cl)N[BH:4][CH2:2]S[Si@@H:1]1C (two become one): broken Si1–C2, C3–B4; formed Si1–C3, C2–B4; barrier 13 ± 3 kJ/mol

CPC[C:4](N)=[CH2:3].C[C@H]1C[C@@H:1]1N=[S:2] → CPC[C@:4](N)([S:2]/N=[C:1]1/C[C@@H]1C)[CH3:3] (addition): broken C1–H5; formed S2–C4, H5–C3; barrier 116 ± 9 kJ/mol

C=C(CPC)[NH2:3].C[C@H]1C[C@@H]1[N:1]=[S:2] → C=C(CPC)[NH:3][S:2][NH:1][C@H]1C[C@@H]1C (addition): broken N3–H4; formed N1–H4, S2–N3; barrier 141 ± 9 kJ/mol

CC(O[SiH2:3]N)/[C:1](C)=[N:2]/CF → C[C@H]1O[Si@H:3](N)[N:2](CF)[C@H:1]1C (rearrangement): broken Si3–H4; formed C1–H4, N2–Si3; barrier 175 ± 3 kJ/mol

CC(O[SiH2][NH2:3])/[C:1](C)=[N:2]/CF → C[C@H]1O[SiH2][NH:3][C@:1]1(C)[NH:2]CF (rearrangement): broken N3–H4; formed C1–N3, N2–H4; barrier 238 ± 3 kJ/mol

C/C(=[N:1]\CF)[CH:2](C)O[SiH2]N → C/C([NH:1]CF)=[C:2](/C)O[SiH2]N ([1,3] hydrogen shift): broken C2–H3; formed N1–H3; barrier 275 ± 3 kJ/mol

C/C(=N\CF)[CH:1]([CH3:2])[O:3][SiH2]N → C/C(=N\CF)[CH:1]=[CH2:2].N[SiH2][OH:3] (fragmentation): broken C1–O3, C2–H4; formed O3–H4; barrier 296 ± 3 kJ/mol

C/C(=N\[CH2:1]F)[CH:2](C)[O:3][SiH2]N → CC(/N=[CH:1]/F)=[CH:2]/C.N[SiH2][OH:3] (fragmentation): broken C1–H4, C2–O3; formed O3–H4; barrier 365 ± 3 kJ/mol

C[Si](C)(C)[C@H]1CC[C@@H:2]([C:3](=O)[NH2:4])C1=[O:1] → C[Si](C)(C)C1CC[CH:2]=C1[OH:1].O=[C:3]=[NH:4] (loss of isocyanic acid): broken C2–C3, N4–H5; formed O1–H5; barrier 186 ± 4 kJ/mol

C[Si](C)(C)[C@H]1CC[C@@H](C([NH2:1])=[O:2])C1=O → C[Si](C)(C)[C@H]1CC[C@@H](C(=[NH:1])[OH:2])C1=O ([1,3] hydrogen shift): broken N1–H3; formed O2–H3; barrier 204 ± 4 kJ/mol

C[Si](C)(C)[C@H:3]1CC[C@@H:2](C(N)=O)[C:1]1=O → C[Si](C)(C)[C:3](CC[CH2:2]C(N)=O)=[C:1]=O (rearrangement): broken C1–C2, C3–H4; formed C2–H4; barrier 338 ± 4 kJ/mol

C[Si](C)(C)[C@H]1CC[C@@H:1]([C:2](=O)[NH2:3])C1=O → C[Si](C)(C)C1CC[CH2:1]C1=O.O=[C:2]=[NH:3] (loss of isocyanic acid): broken C1–C2, N3–H4; formed C1–H4; barrier 375 ± 4 kJ/mol

C[Si](C)(C)[C@@H:3]1C(=O)[C@H](C(N)=O)[CH2:1][CH2:2]1 → C[Si](C)(C)[C:3](C(=O)C(C(N)=O)[CH3:1])=[CH2:2] (rearrangement): broken C1–C2, C3–H4; formed C1–H4; barrier 423 ± 4 kJ/mol

C[C@H]1[C@@H](C)[NH:1][C@@H]1S[C:2]#[N:3] → C[C@H]1[C@@H](C)[N:1]2[C@@H]1S[C:2]2=[NH:3] (rearrangement): broken N1–H4; formed N1–C2, N3–H4; barrier 317 ± 3 kJ/mol

C=CC1=[C:1](F)[CH2:2]N=C1Cl → C=CC1=C(Cl)N=[CH:2][CH:1]1F ([1,5] hydrogen shift): broken C2–H3; formed C1–H3; barrier 153 ± 3 kJ/mol

C=CC1=C(F)[CH2:1][N:2]=C1Cl → C=Cc1c(F)[cH:1][nH:2]c1Cl ([1,5] hydrogen shift): broken C1–H3; formed N2–H3; barrier 163 ± 3 kJ/mol

C1N2O[N:4]2[S:3]1.O=C[C:1]1=[PH:2]=C1 → O=C[C:1]1(C=[PH:2])[S:3]CN2O[N:4]21 (two become one): broken C1–P2, S3–N4; formed C1–S3, C1–N4; barrier 123 ± 4 kJ/mol

S=Cc1ccc([NH2:2])[cH:1]c1 → S=CC1=C[CH2:1]C(=[NH:2])C=C1 (hydrogen shift): broken N2–H3; formed C1–H3; barrier 335 ± 3 kJ/mol

Nc1[cH:1]cc(C=S)c[cH:2]1 → NC1=[C:2]=CC(C=S)=C[CH2:1]1 (rearrangement): broken C2–H3; formed C1–H3; barrier 462 ± 3 kJ/mol